Computed barriers and reaction energies (electronic energies, gas phase; products apart; from a machine-learned potential, ±3 kJ/mol)

reactant: C/N=C/C(=C/[C:1](C)([NH2:2])[Cl:3])N=O
product: C/N=C/C(=C/[C:1](C)=[NH:2])N=O.[ClH:3]
bonds: broken C1–Cl3, N2–H4; formed Cl3–H4
barrier: 118 kJ/mol
reaction energy: 62 kJ/mol

reactant: C/N=C/C(N=[O:3])=[CH:1]/C(C)(Cl)[NH2:2]
product: C/N=C/C(=N/[OH:3])[C@@H:1]1[C@](C)(Cl)[NH:2]1
bonds: broken N2–H4; formed C1–N2, O3–H4
barrier: 165 kJ/mol
reaction energy: -13 kJ/mol

reactant: C/N=C/C(N=[O:3])=[CH:1]/C(N)(Cl)[CH3:2]
product: C/N=C/C1=N[O:3][CH2:2]C(N)(Cl)[CH2:1]1
bonds: broken C2–H4; formed C1–H4, C2–O3
barrier: 320 kJ/mol
reaction energy: -114 kJ/mol